Calculated reaction path (gas phase, no zero-point energy; machine-learned potential, ±0.5 kcal/mol)

C/C=C1/C=NCO1 → C=N[C@H]1C(=O)[C@H]1C ([3,3] sigmatropic shift)

Reactant (Å):
C -2.202 -0.037 0.648
C -0.983 -0.830 0.313
C 0.191 -0.296 -0.039
C 1.441 -0.960 -0.387
N 2.373 -0.140 -0.692
C 1.802 1.181 -0.571
O 0.436 1.044 -0.146
H -2.525 -0.232 1.671
H -2.010 1.028 0.546
H -3.033 -0.303 -0.007
H -1.026 -1.910 0.353
H 1.584 -2.031 -0.395
H 1.826 1.690 -1.535
H 2.349 1.766 0.169

Transition state (Å), 48.9 kcal/mol above it:
C -2.232 -0.236 0.356
C -0.876 -0.778 0.616
C 0.245 0.096 0.737
C 1.132 -0.664 -0.107
N 1.761 -0.118 -1.199
C 2.249 1.063 -1.085
O 0.259 1.302 0.987
H -2.720 -0.029 1.312
H -2.163 0.713 -0.174
H -2.854 -0.937 -0.197
H -0.736 -1.836 0.784
H 1.229 -1.732 0.019
H 2.653 1.528 -1.978
H 2.281 1.600 -0.143

Product (Å), at +37.5 kcal/mol:
C -1.771 -0.208 -0.033
C -0.595 -0.776 0.719
C 0.424 0.129 1.264
C 0.873 -0.705 0.137
N 1.089 -0.161 -1.175
C 1.567 1.016 -1.233
O 0.623 1.118 1.916
H -2.582 0.021 0.655
H -1.493 0.711 -0.547
H -2.131 -0.915 -0.777
H -0.763 -1.708 1.244
H 1.436 -1.609 0.324
H 1.727 1.455 -2.212
H 1.823 1.603 -0.351

Bond lengths, start to saddle to product (Å; atoms in order): C6-O7 1.44, 2.88, 3.29; C2-C4 2.53, 2.14, 1.58


C[C@H]1C(=O)PN[C@@H]1Cl → CC1C=NPC1=O.Cl (loss of hydrogen chloride)

Reactant (Å):
C 0.152 0.460 1.606
C -0.099 -0.616 0.549
C -1.440 -0.332 -0.121
O -2.515 -0.625 0.327
P -1.142 0.643 -1.699
N 0.570 0.546 -1.412
C 0.924 -0.547 -0.566
Cl 0.883 -2.157 -1.470
H -0.642 0.438 2.349
H 1.102 0.281 2.106
H 0.181 1.450 1.152
H -0.125 -1.605 1.000
H -1.405 1.857 -1.013
H 1.138 0.592 -2.245
H 1.950 -0.473 -0.222

Transition state (Å), 26.9 kcal/mol above it:
C 0.092 0.069 1.975
C -0.199 -0.416 0.561
C -1.528 0.090 0.000
O -2.536 0.234 0.632
P -1.332 0.447 -1.839
N 0.407 0.429 -1.563
C 0.829 -0.084 -0.450
Cl 2.121 -1.797 -2.162
H -0.737 -0.199 2.624
H 1.002 -0.392 2.353
H 0.209 1.151 1.998
H -0.260 -1.512 0.548
H -1.511 1.839 -1.683
H 1.088 0.320 -2.326
H 1.887 -0.263 -0.329

Product (Å), at +8.5 kcal/mol:
C 0.063 0.080 2.046
C -0.370 -0.542 0.726
C -1.662 0.071 0.172
O -2.610 0.398 0.835
P -1.468 0.164 -1.692
N 0.256 -0.023 -1.550
C 0.627 -0.404 -0.385
Cl 2.898 0.041 -3.180
H -0.764 0.048 2.751
H 0.907 -0.460 2.470
H 0.352 1.120 1.906
H -0.585 -1.608 0.875
H -1.498 1.572 -1.782
H 1.702 0.058 -2.642
H 1.682 -0.602 -0.208

Changing bonds at start, saddle and product (Å; atoms numbered as listed): N6-H14 1.01, 1.03, 1.81; C7-Cl8 1.85, 2.74, 3.63; Cl8-H14 2.87, 2.36, 1.31